Computed activation energies (electronic energies, gas phase; closed-shell steps only; ±0.7 kcal/mol)

reaction, barrier (kcal/mol)
CCCCC(C)=C=C=O>>C=CCC.CC#CC=O  57
CCCCC(C)=C=C=O>>CCC1CC(C)=C=C1O  95
CCCCC(C)=C=C=O>>CCC1CC(C)=CC1=O  96
C/C=C1/CCC(C)N1C=S>>C[C@H]1CCC([C@@H](C)C=S)=N1  52
C/C=C1/CCC(C)N1C=S>>C=CCCC(=C/C)/N=C/S  58
C/C=C1/CCC(C)N1C=S>>C=CCC/C(CC)=N/C=S  72
C/C=C1/CCC(C)N1C=S>>C=CCC/C(=C/C)NC=S  79